Isomers, calculated energies in kcal/mol (gas phase, electronic energies; best shapes found; machine-learned potential)

| isomer | energy |
|---|---|
| NCC1CCCC(=O)C1 | 0 |
| CC(=O)CCC/C=C/N | 14 ± 1 |
| C=C1CCCCC(N)O1 | 16 ± 1 |
| C=C1CCCC(CN)O1 | 18 ± 1 |
| CC(=O)CC/C=C/CN | 19 ± 1 |
| CC(=O)CC/C=C\CN | 21 ± 1 |
| C[C@]12C[C@H]1C[C@@H](CN)O2 | 30 ± 1 |
| C=C(O)CC/C=C/CN | 31 ± 1 |

---

| isomer | energy |
|---|---|
| C/N=C(\C)CC(N)=O | 0 |
| C/N=C(\C)CC(=N)O | 13 ± 1 |
| C/N=C(C)/C=C(\N)O | 13 ± 1 |
| C=C1CC(N)(O)N1C | 29 ± 1 |

---

| isomer | energy |
|---|---|
| COS(=O)(=O)OCCC(C)=O | 0 |
| COS(=O)(=O)OC/C=C(/C)O | 9 ± 1 |
| COS1(=O)(O)OC1CC(C)=O | 61 ± 1 |

---

| isomer | energy |
|---|---|
| C=NNC(=O)C1COC1=C | 0 |
| C#CC(CO)C(=O)NN=C | 8 ± 1 |
| C#CC(CO)/C(O)=N\N=C | 17 ± 1 |

---

| isomer | energy |
|---|---|
| C=CC(=N)CN(C)CC | 0 |
| CCN=C=CN(C)CC | 13 ± 1 |
| CCC1=NC1N(C)CC | 15 ± 1 |
| CCN(C)/C=C1\NC1C | 21 ± 1 |
| C/C=C([NH-])\C=[N+](\C)CC | 30 ± 2 |
| C/C=C([NH-])\C=[N+](/C)CC | 30 ± 2 |

---

| isomer | energy |
|---|---|
| BC/C=C1\CSC1(S)CN | 0 |
| BC/C=C(\CS)C(=S)CN | 0 |
| BCC/C(C=S)=C(\S)CN | 1 ± 1 |
| BCCC1(C(=S)CN)CS1 | 2 ± 1 |